Calculated relative energies of isomers, kJ/mol (gas phase, electronic energies; best shapes found; from a machine-learned potential)

isomer,energy
C[C@H]1C[C@H]2O[C@@H]1CS2,0
CC(=O)C(C)CC=S,32 ± 2
C/C(=C\CO)CC=S,114 ± 2
C[C@H]1[C@H](C=S)[C@@H]1CO,124 ± 2
C[C@@H](CC=S)[C@H]1CO1,158 ± 2

isomer,energy
NC1=C[C@@H](N)[C@H](CO)[SiH2]1,0
NC1=C[C@H](N)[SiH2][C@H]1CO,6 ± 3
N[C@@H]1[C@H]2OC[C@@H]1[SiH2][C@H]2N,8 ± 3
NC[C@H]1OC=C[SiH2][C@H]1N,35 ± 3
N[C@@H]1[C@H]2OC[C@@H]1[SiH-][C@H]2[NH3+],175 ± 3

isomer,energy
C=C1CCOC=C1S,0
C=C1CCO[C@@H]2S[C@H]12,22 ± 2
C=C1CCOCC1=S,25 ± 2
CC1=C([S-])C=[O+]CC1,100 ± 9

isomer,energy
COC(N)(O)NC(S)=C=S,0
CO[C@@]1(N)NOC(=S)[C@@H]1S,51 ± 3
COC(N)(NO)C(S)=C=S,150 ± 3
COC(N)(NO)C(=S)C=S,153 ± 3

isomer,energy
C=CCC(C)C#P,0
CC#CP1CC1C,32 ± 2
CC=C=P/C=C/C,37 ± 2
C=CCP=C=CC,56 ± 2
C=C=C=PCCC,77 ± 2

isomer,energy
O=C(Cl)C/C=C\N=C=S,0
N=C(C=S)/C=C/C(=O)Cl,76 ± 3
O=C(Cl)C/C=C1/NC1=S,182 ± 3
O=C(Cl)/C=C/C1=C(S)N1,270 ± 3
C=CC1=C(SC(=O)Cl)N1,289 ± 3
SC12NC1=CC=C(Cl)O2,294 ± 3